Calculated relative energies of isomers, eV (gas phase, no zero-point energy; best shapes found; from a machine-learned potential, ±0.04 eV)

ONC(=S)COc1ccccc1 < O/N=C(/S)COc1ccccc1 < O=NC(S)COc1ccccc1 < ON1SC1COc1ccccc1 < ON(S)[C]COc1ccccc1
0.00, 0.30, 1.04, 1.26, 2.64